Calculated reactions and barriers (electronic energies, gas phase; relative to separate molecules; machine-learned potential)

O=C1C=CC(=O)[CH:1]=C1C#[N:2].[BrH:3] → O=C1C=CC(=O)[CH:1]([Br:3])C1=C=[NH:2] (addition): broken Br3–H4; formed C1–Br3, N2–H4; barrier 1.47 ± 0.04 eV   ΔE +0.19 ± 0.04 eV

N#CC1=[CH:2]C(=O)C=CC1=[O:1].[BrH:3] → N#CC1=C([OH:1])C=CC(=O)[CH:2]1[Br:3] (addition): broken Br3–H4; formed O1–H4, C2–Br3; barrier 1.59 ± 0.09 eV   ΔE -0.55 ± 0.04 eV

N#CC1=CC(=O)[CH:2]=[CH:1]C1=O.[BrH:3] → N#CC1=CC(=O)[CH:2]([Br:3])[CH2:1]C1=O (addition): broken Br3–H4; formed C1–H4, C2–Br3; barrier 1.86 ± 0.03 eV   ΔE -0.59 ± 0.03 eV

N#CC1=CC(=O)[CH:2]=[CH:1]C1=O.[BrH:3] → N#CC1=CC(=O)[CH2:2][CH:1]([Br:3])C1=O (addition): broken Br3–H4; formed C1–Br3, C2–H4; barrier 1.87 ± 0.03 eV   ΔE -0.58 ± 0.04 eV

N#C[C:2]1=[CH:1]C(=O)C=CC1=O.[BrH:3] → N#C[C@H:2]1C(=O)C=CC(=O)[C@@H:1]1[Br:3] (addition): broken Br3–H4; formed C1–Br3, C2–H4; barrier 1.95 ± 0.04 eV   ΔE -0.47 ± 0.04 eV